Loss of ammonia: 6 computed examples (gas phase, electronic energies; products apart; closed-shell steps only)

barrier, reaction energy in kJ/mol
- NCC(N)(O)CC1CC1 → N.NCC(=O)CC1CC1: 159 ± 3, 45 ± 3
- NC(O)Cc1ccco1 → N.O=CCc1ccco1: 169 ± 3, 52 ± 3
- C=CC(N)(O)CC(C)C → C=CC(=O)CC(C)C.N: 171 ± 3, 15 ± 3
- NCCC(N)O → N.NCCC=O: 174 ± 2, 52 ± 2
- NC(O)CCO → N.O/C=C\CO: 296 ± 2, 78 ± 2
- C=C(N)C(C)(CON)SCF → CC1(SCF)COC=C1N.N: 341 ± 9, -126 ± 3